Computed reactions, easiest found (gas phase, no zero-point energy; products apart; closed-shell steps only; ±3 kJ/mol)

Reactions of C=NN(C)C(O)(CN)N=C

| product | barrier (kJ/mol) | reaction energy (kJ/mol) |
|---|---|---|
| C/N=N\CC/N=C(\O)CN | 153 | -16 |
| C=N.C=NN(C)/C(O)=N/C | 190 | +78 |
| C=NN(C)C1(O)CNCN1 | 210 | -29 |
| C=N/C(=C\N)N(C)N=C.O | 235 | +54 |
| C=N.C=NN(C)C(=O)CN | 256 | +2 |

---

Reactions of C=C1OCCC1(C)CP(C)C

| product | barrier (kJ/mol) | reaction energy (kJ/mol) |
|---|---|---|
| CP1C[C@]2(C)CCO[C@]2(C)C1 | 311 | -64 |
| CP(C)C[C@]12CCO[C@@]1(C)C2 | 350 | +38 |
| C.C=C1OCCC1(C)/C=P/C | 408 | +103 |
| C=C(OCC)/C(C)=C/P(C)C | 461 | +53 |